Easiest reactions found, calculated (gas phase, no zero-point energy; products apart; machine-learned potential, ±0.8 kcal/mol)

CC(C)OC1(F)NCON1
1. CC(C)OC1=NOCN1.F; barrier 26.6 kcal/mol; ΔE 7.0 kcal/mol  (loss of hydrogen fluoride)
2. CC(C)OC1=NCON1.F; barrier 35.0 kcal/mol; ΔE 7.6 kcal/mol  (loss of hydrogen fluoride)
3. CC(C)O.FC1=NCON1; barrier 61.1 kcal/mol; ΔE 21.5 kcal/mol
4. C=NC(F)(NO)OC(C)C; barrier 68.4 kcal/mol; ΔE 11.4 kcal/mol
5. CC(C)F.O=C1NCON1; barrier 69.5 kcal/mol; ΔE -1.9 kcal/mol

NC[C@H]1C(=S)OCC[C@H]1C=O
1. O[C@H]1NC[C@H]2C(=S)OCC[C@@H]12; barrier 30.9 kcal/mol; ΔE -7.3 kcal/mol
2. N/C=C/C(C=O)CCOC=S; barrier 58.2 kcal/mol; ΔE 14.0 kcal/mol
3. C=C[C@@H](C=O)[C@@H](CN)C(=O)S; barrier 60.0 kcal/mol; ΔE 3.8 kcal/mol
4. NC[C@@H](C=S)[C@H](C=O)CC=O; barrier 74.5 kcal/mol; ΔE 12.7 kcal/mol
5. NCC(=C=S)C(C=O)CCO; barrier 74.6 kcal/mol; ΔE 23.7 kcal/mol
6. O=CNCC1CCCOC1=S; barrier 75.3 kcal/mol; ΔE -17.5 kcal/mol
7. C=C[C@@H](C=O)[C@@H](CN)C(O)=S; barrier 75.7 kcal/mol; ΔE 6.6 kcal/mol
8. C=O.NCC1C=CCOC1=S; barrier 79.7 kcal/mol; ΔE 30.4 kcal/mol  (loss of formaldehyde)